Isomers, calculated energies in kJ/mol (gas phase, electronic energies; best shapes found; ±2 kJ/mol)

C=C1C[SiH2]C(CC)C1  0
CC1CC/C(=C\[SiH3])C1  15
C=C(C[SiH3])C/C=C/C  83
CCC1CC(=C[SiH3])C1  102